Isomers by computed energy, kcal/mol (gas phase, no zero-point energy; best shapes found; from a machine-learned potential, ±0.6 kcal/mol)

isomer,energy
CSC/C(CO)=C(\C)Cl,0.0
C=C(CO)C(C)(Cl)SC,2.3
CS[C@](C)(Cl)[C@]1(C)CO1,9.7